Calculated relative energies of isomers, kcal/mol (electronic energies, gas phase; best shapes found; from a machine-learned potential, ±0.6 kcal/mol)

| isomer | energy |
|---|---|
| CC1(C(=O)O)OCNC=C1F | 0.0 |
| C=N/C=C(/F)C(C)(O)C(=O)O | 7.7 |
| CC12OCN(C=C1F)C2(O)O | 27.8 |

| isomer | energy |
|---|---|
| C=C(S)C(C)C(=O)O | 0.0 |
| C[C@H]1C(=S)CO[C@@H]1O | 14.1 |
| C/C=C(/S)COC=O | 14.6 |
| CC1=C(S)COC1O | 15.4 |
| C[C@H]1C(S)=CO[C@@H]1O | 15.5 |
| CC(C=O)C(=S)CO | 22.7 |
| CC(CO)C(=S)C=O | 24.1 |
| C/C(=C\O)C(=S)CO | 24.8 |
| C[C@@H]1[C@@H]2OC[C@@]1(S)O2 | 39.0 |

| isomer | energy |
|---|---|
| CB(C)N(C=N)CCC#N | 0.0 |
| C[BH-](C)[N+]1=CCC=NC1=N | 44.7 |
| C[BH-](C)N(C#[NH+])CCC#N | 45.7 |

| isomer | energy |
|---|---|
| N=C=C[N+](=O)O | 0.0 |
| O=[n+]1cc[nH]o1 | 13.0 |
| [NH2+]=C=C[N+](=O)[O-] | 20.8 |
| NC#C[N+](=O)O | 25.7 |